Computed reactions and their energies (gas phase, no zero-point energy; relative to separate molecules; products apart, ions in contact; closed-shell steps only)

# CC[C@@]1(C)[C@@H](C)O[C@H]1C
  C=C[C@](C)(CC)[C@H](C)O   reaction energy -15 ± 2 kJ/mol

# C=CCC(=O)OC(C)C[SiH3]
  C=CC[C@H]1O[SiH2]C[C@H](C)O1   reaction energy -82 ± 3 kJ/mol
  C=CC.C=CCC(=O)O[SiH3]   reaction energy -12 ± 3 kJ/mol  (loss of propene)
  C=CCC(=O)O.C=CC[SiH3]   reaction energy +76 ± 3 kJ/mol
  C=C/C=C(/O)OC(C)C[SiH3]   reaction energy +92 ± 3 kJ/mol  ([1,3] hydrogen shift)
  C=CC=C=O.CC(O)C[SiH3]   reaction energy +157 ± 3 kJ/mol
  C[C@H](C[SiH3])O[C@@H]1C=CCO1   reaction energy +79 ± 3 kJ/mol

# C/C=C(/CCC)[SiH2]C
  C=C.C=C(CC)[SiH2]C   reaction energy +114 ± 2 kJ/mol  (loss of ethylene)
  CCC[C@H]1[C@H](C)[Si@H]1C   reaction energy +46 ± 2 kJ/mol
  C[SiH2][C@H]1CCC[C@@H]1C   reaction energy -56 ± 2 kJ/mol

# C[C@H]1CO[C@]1(C)C=O
  C/C=C(\C)C=O.C=O   reaction energy +30 ± 1 kJ/mol  (retro-[2+2] cycloaddition)
  C[C@@H](C=O)[C@]1(C)CO1   reaction energy +8 ± 1 kJ/mol
  CC(=C=O)C(C)CO   reaction energy -27 ± 1 kJ/mol

# COC1(O)CCC1=O
  CO.O=C1CCC1=O   reaction energy +59 ± 1 kJ/mol  (loss of methanol)
  C=C(O)OC.C=C=O   reaction energy +80 ± 1 kJ/mol  (retro-[2+2] cycloaddition)
  C=C.COC(O)=C=O   reaction energy +220 ± 1 kJ/mol  (retro-[2+2] cycloaddition)
  CCC(=O)C(=O)OC   reaction energy -111 ± 1 kJ/mol
  COC1=CCC1=O.O   reaction energy +68 ± 1 kJ/mol  (loss of water)

# CC1C(=O)N1C.N=C1C(=O)N1S
  C=[N+]1[C@@H](C)[C@H]1O.N=C1C(=O)N1[S-]   reaction energy +97 ± 4 kJ/mol